Computed reactions and their energies (gas phase, electronic energies; reactants and products apart; closed-shell steps only; from a machine-learned potential)

CS[CH2:2][BH:1]C>>C/[S+]=[CH:2]/[BH2-:1]C
broken C2–H3; formed B1–H3
ΔE 163 ± 1 kJ/mol

C[S:4][CH2:3][BH:2][CH3:1]>>C[S+:4]1[BH-:2]=[CH:3]1.[CH4:1]
broken C1–B2, C3–H5; formed C1–H5, B2–S4
ΔE 140 ± 1 kJ/mol

---

C[C@@H]1C[C@@H]1[C:2]#[CH:1].Cl[C:4]1=C([NH2:3])NS1>>C[C@@H]1C[C@@H]1[C:2](=[CH2:1])[C@:4]1(Cl)SNC1=[NH:3]
broken N3–H5; formed C1–H5, C2–C4
ΔE -185 ± 4 kJ/mol

---

C[CH:1]=[NH:2].C[N+](=[CH2:3])[O-:4]>>CN1[CH2:3][NH:2][CH:1](C)[O:4]1
formed C1–O4, N2–C3
ΔE -103 ± 2 kJ/mol

C[CH:1]=N.C[N+](=[CH2:2])[O-:3]>>CN([CH2:2][C:1](C)=N)[OH:3]
broken C1–H4; formed C1–C2, H4–O3
ΔE -104 ± 2 kJ/mol

C=[N+:2]([CH3:3])[O-:4].CC=[NH:1]>>C/C=[N:1]/[CH3:3].C=[N:2][OH:4]
broken N1–H5, N2–C3; formed N1–C3, H5–O4
ΔE -29 ± 2 kJ/mol

C=[N+:3]([O-])[CH3:4].C[CH:1]=[NH:2]>>C=[N+:3]([O-])[CH:1](C)[NH:2][CH3:4]
broken N3–C4; formed C1–N3, N2–C4
ΔE -77 ± 2 kJ/mol

---

N=C(C[c:3]1scc[cH:4]1)C(=[O:1])[OH:2]>>N=C1C[C:3]2(SC=C[CH2:4]2)[O:1]C1=[O:2]
broken O2–H5; formed O1–C3, C4–H5
ΔE 52 ± 3 kJ/mol

N=C(C[c:2]1scc[cH:3]1)C(=O)[OH:1]>>N=C1C[C@@H:2]2SC=C[C@H:3]2[O:1]C1=O
broken O1–H4; formed O1–C3, C2–H4
ΔE 72 ± 3 kJ/mol

O=C(O)C([CH2:1]c1cccs1)=[NH:2]>>O=C(O)/C(=[CH:1]\c1cccs1)[NH2:2]
broken C1–H3; formed N2–H3
ΔE 2 ± 3 kJ/mol

O=[C:3]([C:1](Cc1cccs1)=[NH:2])[OH:4]>>[O+]#[C-:3].[OH2:4].c1csc(C[C:1]#[N:2])c1
broken C1–C3, N2–H5, C3–O4; formed O4–H5
ΔE 78 ± 3 kJ/mol

N=[C:1](Cc1cccs1)[C:2](=O)[OH:3]>>N=[CH:1]Cc1cccs1.O=[C:2]=[O:3]
broken C1–C2, O3–H4; formed C1–H4
ΔE -20 ± 3 kJ/mol

---

C[CH:1]=[NH:2].C[NH2:3]>>C[CH:1]([NH2:2])[NH:3]C
broken N3–H4; formed C1–N3, N2–H4
ΔE -69 ± 2 kJ/mol

C[NH2:3].N=[CH:1][CH3:2]>>C[NH:3][CH:1]=N.[CH4:2]
broken C1–C2, N3–H4; formed C1–N3, C2–H4
ΔE -44 ± 1 kJ/mol

---

C[N+](=[CH2:3])[O-:4].OC[CH:1]=[NH:2]>>CN1[CH2:3][NH:2][CH:1](CO)[O:4]1
formed C1–O4, N2–C3
ΔE -98 ± 2 kJ/mol

C[N+](=[CH2:2])[O-:3].N=[CH:1]CO>>CN([CH2:2][C:1](=N)CO)[OH:3]
broken C1–H4; formed C1–C2, H4–O3
ΔE -100 ± 2 kJ/mol